Computed activation energies (gas phase, electronic energies; relative to separate molecules; closed-shell steps only; machine-learned potential, ±3 kJ/mol)

reaction, barrier (kJ/mol)
CC1=C(CN=O)CC1(Cl)Br>>Br.CC1=C(Cl)C/C1=C\N=O,176
CC1=C(CN=O)CC1(Cl)Br>>CC1=C(Cl)CC1(Br)CN=O,176
CC1=C(CN=O)CC1(Cl)Br>>C=C(CN=O)/C(C)=C(/Cl)Br,176
CC1=C(CN=O)CC1(Cl)Br>>CC1=C(Br)C/C1=C/N=O.Cl,196
CC1=C(CN=O)CC1(Cl)Br>>CC1=C(Br)C/C1=C\N=O.Cl,199
CC1=C(CN=O)CC1(Cl)Br>>C[C@]12C(=C[C@@]1(Cl)Br)CN2O,223
CC1=C(CN=O)CC1(Cl)Br>>C[C@]12ON=C[C@H]1C[C@@]2(Cl)Br,234
CC1=C(CN=O)CC1(Cl)Br>>C[C@]12ON=C[C@H]1C[C@]2(Cl)Br,235
CC1=C(CN=O)CC1(Cl)Br>>CC1=C(/C=N/O)CC1(Cl)Br,239
CC1=C(CN=O)CC1(Cl)Br>>Br.CC1=C(CN=O)C=C1Cl,256
FC1N=CNO1.NOc1ccco1>>NO[C@]1(C2=N[C@H](F)ON2)C=CCO1,186
FC1N=CNO1.NOc1ccco1>>NO[C@]1([C@H]2N=C(F)ON2)CC=CO1,208
FC1N=CNO1.NOc1ccco1>>NOC1=C[C@H]([C@@H]2N=C(F)ON2)CO1,247